Calculated reaction energies (gas phase, no zero-point energy; relative to separate molecules; from a machine-learned potential, ±0.03 eV)

From C=CC(=C)C.O/C=C\CF

| product | reaction energy (eV) | kind |
|---|---|---|
| C=C(C)[C@H](C)[C@@H](C=O)CF | -1.17 | addition |
| C=C(C)[C@H](C)[C@@H](O)/C=C\F | -0.77 | addition |